Computed reactions, easiest found (gas phase, no zero-point energy; relative to separate molecules; products apart, ions in contact; closed-shell steps only)

Start: O[BH2-][NH2+]Cc1ccccc1

| product | barrier (kcal/mol) | reaction energy (kcal/mol) | kind |
|---|---|---|---|
| Cc1ccccc1.NBO | 79.6 ± 0.8 | -29.1 ± 0.7 |  |
| O[BH-]1[NH2+]CC2=CCC=CC12 | 80.3 ± 0.7 | 9.8 ± 0.7 |  |

Start: BC(=O)C(=C)Cl

| product | barrier (kcal/mol) | reaction energy (kcal/mol) | kind |
|---|---|---|---|
| C=C(Cl)[BH2-]C#[O+] | 11.8 ± 0.4 | -22.6 ± 0.4 | [1,2] shift of a group |
| O=C1BC=C1Cl.[H][H] | 40.2 ± 0.4 | 21.1 ± 0.4 | loss of hydrogen |
| C=C(Cl)C1BO1 | 43.3 ± 0.4 | -19.4 ± 0.4 |  |
| BC1=C(Cl)CO1 | 49.9 ± 0.4 | 18.5 ± 0.4 | ring closure (ring of 4) |
| B/C=C(/Cl)C=O | 61.2 ± 0.4 | -4.6 ± 0.4 |  |

Start: CCC(C(=O)CO)C(C)C

| product | barrier (kcal/mol) | reaction energy (kcal/mol) | kind |
|---|---|---|---|
| CC[C@H](C(C)C)[C@]1(O)CO1 | 56.0 ± 0.4 | 21.7 ± 0.4 |  |
| C=O.CCC(C=O)C(C)C | 109.7 ± 0.4 | 26.9 ± 0.4 | loss of formaldehyde |

Start: CC(C=N)C=N.NC1=CC(F)N1

| product | barrier (kcal/mol) | reaction energy (kcal/mol) | kind |
|---|---|---|---|
| C[C@H](C=N)[C@H](N)[C@@H]1C(=N)N[C@H]1F | 22.5 ± 0.8 | -36.0 ± 0.8 | addition |
| C[C@H](C=N)CN[C@H]1C(N)=N[C@@H]1F | 38.9 ± 0.8 | -28.4 ± 0.8 | addition |
| C[C@H](C=N)[C@H](N)[C@]1(N)C=C(F)N1 | 55.4 ± 0.9 | -17.3 ± 0.8 | addition |
| C[C@H](C=N)[C@H](N)[C@@]1(N)C=C(F)N1 | 57.9 ± 0.9 | -15.9 ± 0.8 | addition |

Start: C=C(C)O[C@H](Cl)C[C@H](N)F

| product | barrier (kcal/mol) | reaction energy (kcal/mol) | kind |
|---|---|---|---|
| C=C(C)O/C=C/C(N)F.Cl | 49.0 ± 0.7 | 23.9 ± 0.7 | loss of hydrogen chloride |
| C=C(C)OC(Cl)CC=N.F | 49.1 ± 0.7 | 18.5 ± 0.7 | loss of hydrogen fluoride |
| CC(C)=O.NC(F)/C=C\Cl | 54.9 ± 0.7 | 13.8 ± 0.7 | loss of acetone |
| C=C(C)O.NC(F)/C=C/Cl | 77.5 ± 0.7 | 20.8 ± 0.7 |  |
| C#CC.N[C@H](F)C[C@H](O)Cl | 85.9 ± 0.7 | 31.7 ± 0.7 |  |

Start: COC/[O+]=C(/C)B(O)O

| product | barrier (kcal/mol) | reaction energy (kcal/mol) | kind |
|---|---|---|---|
| C=[O+]C.CC(=O)B(O)O | 17.9 ± 0.6 | 16.9 ± 0.6 | dissociation |
| C=O.C=[O+]C(C)B(O)O | 33.7 ± 0.6 | 16.9 ± 0.6 | loss of formaldehyde |
| C[OH+]COB(O)C(C)=O | 43.9 ± 0.6 | 20.2 ± 0.6 |  |
| C[OH+][B-]1(O)OC[O+]=C1C | 55.2 ± 0.7 | 0.1 ± 0.6 |  |
| CC1(B(O)O)COC[OH+]1 | 74.9 ± 0.6 | -2.9 ± 0.6 |  |